Easiest reactions found, calculated (electronic energies, gas phase; products apart; closed-shell steps only; machine-learned potential)

**OB(O)[C@H]1CC[C@@H](O)C1**
* O.OB(O)C1C=CCC1, Ea = 69.2 ± 0.6 kcal/mol, reaction energy 11.7 ± 0.6 kcal/mol
* O.OB(O)C1CC=CC1, Ea = 72.8 ± 0.6 kcal/mol, reaction energy 12.5 ± 0.6 kcal/mol
* CCC(CC=O)B(O)O, Ea = 82.4 ± 0.6 kcal/mol, reaction energy 6.6 ± 0.6 kcal/mol
* CC(CCC=O)B(O)O, Ea = 84.7 ± 0.6 kcal/mol, reaction energy 4.3 ± 0.6 kcal/mol


**C[C@H]1CC[C@@H](B(O)O)C1**
* OB(O)CC1CCCC1, Ea = 88.5 ± 0.7 kcal/mol, reaction energy -0.8 ± 0.6 kcal/mol
* C.OB(O)C1CC=CC1, Ea = 93.0 ± 2.1 kcal/mol, reaction energy 18.4 ± 0.6 kcal/mol